Isomers by computed energy, kcal/mol (electronic energies, gas phase; best shapes found)

C=CCSC(=O)CC=O  0
O=CCC1OC=CCS1  5 ± 1
OC1CC=COC(=S)C1  6 ± 1
CC1COC(=S)C=CO1  6 ± 1
C=CCOC(=S)CC=O  13 ± 1
C=CCO/C(S)=C/C=O  19 ± 1
C=CCO/C(S)=C\C=O  25 ± 1
C=CCOC1=CC(O)S1  32 ± 1

C[SiH]1C=C(C=O)COC1  0
O=CC1=CC[SiH2]COC1  11 ± 1
O/C=C1/COC[Si@@H]2C[C@H]12  32 ± 1
C=C(CO)[C@H]1C[Si@H]1C=O  37 ± 1
OCC1=CC[SiH]=COC1  44 ± 1

C/C=C(\C)OC(CC)OC  0
C=C[C@@H](C)O[C@H](CC)OC  2 ± 1
CCC(OC)OC1(C)CC1  8 ± 1

C#CCCC(=S)OCC(=O)O  0
C=C=CSC(=C)OCC(=O)O  17 ± 1
O=C(O)COC1CC=C=CS1  19 ± 1
C#CCCC1OCC(=O)OS1  24 ± 1
C#CCCC1(S)OC=C(O)O1  31 ± 1
O=C(O)COC1(S)C=C=CC1  48 ± 2

N[C@@H]1CC(Cl)=C[C@@H]1O  0
C=C(Cl)CC(N)C=O  9 ± 1
N[C@@H]1C[C@@H](Cl)[C@@H]2O[C@@H]21  10 ± 1
C=C(Cl)CC(O)C=N  11 ± 1
N=CCC(Cl)/C=C/O  14 ± 1

CSC(=O)CC=O  0
COC(=S)/C=C\O  9 ± 1
COC(=S)CC=O  14 ± 1
COC(=S)/C=C/O  16 ± 1
CO/C(S)=C\C=O  27 ± 1